Calculated reactions (gas phase, no zero-point energy; closed-shell steps only; machine-learned potential, ±2 kJ/mol)

N[N:3]([C:2](=O)[OH:1])[B:4](O)O → N[N:3]=[C:2]=O.O[B:4](O)[OH:1] (fragmentation): broken O1–C2, N3–B4; formed O1–B4; Ea = 196 kJ/mol

N[N:3](B(O)O)[C:2](=O)[OH:1] → N[NH:3]B(O)O.O=[C:2]=[O:1] (loss of carbon dioxide): broken O1–H4, C2–N3; formed N3–H4; Ea = 210 kJ/mol

OB(O)N([C:1](O)=[O:2])[NH2:3] → OB(O)N1[C:1](O)([OH:2])[NH:3]1 (rearrangement): broken N3–H4; formed C1–N3, O2–H4; Ea = 325 kJ/mol

OB(O)[N:2](C(O)=[O:1])[NH2:3] → OB(O)/[N:2]=C(\O)[O:1][NH2:3] ([1,3] shift of a group): broken N2–N3; formed O1–N3; Ea = 390 kJ/mol